Calculated reaction energies (gas phase, no zero-point energy; products apart; closed-shell steps only; machine-learned potential, ±0.6 kcal/mol)

COS(=O)(=O)OCS(C)(=O)=O

| product | reaction energy (kcal/mol) | kind |
|---|---|---|
| COS(=O)(=O)OC=S(C)(=O)O | 46.5 | [1,3] hydrogen shift |
| C=S(=O)(O)COS(=O)(=O)OC | 47.8 | [1,3] hydrogen shift |

COS(=O)(=O)OCCCl

| product | reaction energy (kcal/mol) | kind |
|---|---|---|
| C=CCl.COS(=O)(=O)O | 15.3 |  |
| C=COS(=O)(=O)OC.Cl | 17.5 | loss of hydrogen chloride |
| COS(=O)(=O)OC(C)Cl | -2.6 |  |